[1,5] hydrogen shift, calculated barrier (electronic energies, gas phase; closed-shell steps only; machine-learned potential)

(barrier; kJ/mol)
CC#C/N=C(/C)C=C=O>>CC=C=NC(C)=C=C=O  174 ± 3
C=NC/C(=N\C=N)SCO>>C=N/C=C(/N=C\N)SCO  206 ± 3
C/C(Cl)=C(\F)C1=C(N)COC1>>CC(Cl)/C(F)=C1/COCC1=N  136 ± 3
CC1C(=C=O)C=C1O>>CC1=C(O)C=C1C=O  283 ± 2
OC(O)=C/C(F)=N/S>>O=C(O)/C=C(/F)NS  29 ± 2
CSC(ON)/C(C=S)=N/CN>>CSC(ON)C(=C\S)/N=C\N  204 ± 3
C/C(C#C[SiH3])=C(/O)CF>>CC(=C=C[SiH3])/C(O)=C\F  348 ± 3
C=C(/N=C(/C)N)C(C)C>>CC(=N)/N=C(\C)C(C)C  129 ± 3
CCc1cncs1>>C/C=C1\C=NCS1  397 ± 2
C[C+](C)CC(=O)O>>C=C(C)CC(O)=[OH+]  10 ± 1